Computed reactions, easiest found (electronic energies, gas phase; reactants and products apart; closed-shell steps only; ±0.8 kcal/mol)

From C=C(C)CS(=O)(=O)Cl.CNC

| product | barrier (kcal/mol) | reaction energy (kcal/mol) |
|---|---|---|
| CC(CN(C)C)CS(=O)(=O)Cl | 40 | -21 |
| CN(C)C(C)(C)CS(=O)(=O)Cl | 54 | -17 |
| C=C(C)CS(=O)(O)(Cl)CNC | 81 | 42 |

From CNC.CS(=O)(=O)Cl

| product | barrier (kcal/mol) | reaction energy (kcal/mol) |
|---|---|---|
| CN(C)S(C)(=O)=O.Cl | 19 | -10 |

From CBC.O=S(=O)(Cl)CC1CCC1

| product | barrier (kcal/mol) | reaction energy (kcal/mol) |
|---|---|---|
| CBOC.O=S(Cl)CC1CCC1 | 56 | -20 |